Calculated reaction path (gas phase, electronic energies; machine-learned potential, ±0.6 kcal/mol)

ClC1OCC=C1Br → Brc1ccoc1.Cl (loss of hydrogen chloride)

11
reactant, positions in Å
Cl -1.370 0.229 2.046
C -1.120 0.335 0.243
O -0.228 1.335 -0.090
C 1.062 0.761 -0.340
C 0.790 -0.694 -0.553
C -0.477 -0.930 -0.234
Br -1.394 -2.547 -0.250
H -2.104 0.554 -0.156
H 1.721 0.932 0.515
H 1.476 1.260 -1.214
H 1.521 -1.418 -0.876

11
transition state, 34 kcal/mol above the reactant
Cl -0.053 0.367 2.334
C -1.188 0.339 -0.165
O -0.372 1.317 -0.422
C 0.923 0.728 -0.401
C 0.718 -0.673 -0.687
C -0.602 -0.915 -0.440
Br -1.492 -2.535 -0.314
H -2.205 0.579 0.096
H 0.983 0.668 0.813
H 1.665 1.343 -0.884
H 1.499 -1.399 -0.841

11
product, -1 kcal/mol relative to the reactant
Cl 0.483 0.380 2.882
C -1.279 0.376 -0.451
O -0.364 1.368 -0.603
C 0.845 0.775 -0.766
C 0.731 -0.577 -0.725
C -0.663 -0.829 -0.520
Br -1.479 -2.496 -0.367
H -2.300 0.672 -0.300
H 0.705 0.014 1.675
H 1.680 1.436 -0.901
H 1.517 -1.302 -0.832

Bond lengths, start to saddle to product (Å; atoms in order): Cl1-C2 1.82, 2.75, 3.77; C4-H9 1.09, 1.22, 2.56; Cl1-H9 3.52, 1.86, 1.28


CCC/C(C)=C/C(N)=C=O → CCCC1(C)C=C(N)C1=O (ring closure (ring of 4))

23
reactant, positions in Å
C 1.511 -2.249 0.729
C 0.541 -2.295 -0.444
C -0.782 -1.569 -0.184
C -0.607 -0.098 0.114
C -0.585 0.313 1.557
C -0.471 0.773 -0.900
C -0.312 2.225 -0.816
N 0.469 2.895 -1.819
C -0.916 2.938 0.123
O -1.486 3.588 0.905
H 2.418 -2.809 0.505
H 1.063 -2.683 1.624
H 1.801 -1.225 0.960
H 0.322 -3.335 -0.695
H 1.012 -1.850 -1.322
H -1.296 -2.047 0.654
H -1.424 -1.691 -1.058
H -1.595 0.491 1.934
H -0.148 -0.470 2.174
H -0.014 1.230 1.706
H -0.474 0.403 -1.921
H 1.423 3.046 -1.524
H 0.069 3.776 -2.103

23
transition state, 24 kcal/mol above the reactant
C 1.141 -2.527 0.310
C -0.068 -2.245 -0.572
C -1.013 -1.195 0.021
C -0.372 0.161 0.235
C -0.074 0.494 1.679
C 0.289 0.781 -0.848
C 0.021 2.154 -0.848
N 0.759 3.217 -1.361
C -1.192 2.142 -0.160
O -2.307 2.506 -0.024
H 1.774 -3.298 -0.127
H 0.830 -2.870 1.297
H 1.749 -1.632 0.443
H -0.632 -3.166 -0.727
H 0.266 -1.923 -1.560
H -1.395 -1.565 0.975
H -1.877 -1.085 -0.639
H -0.990 0.604 2.261
H 0.497 -0.321 2.134
H 0.501 1.414 1.771
H 0.724 0.266 -1.700
H 1.650 3.370 -0.915
H 0.241 4.076 -1.444

23
product, -11 kcal/mol relative to the reactant
C 0.889 -2.531 0.348
C -0.192 -2.000 -0.585
C -1.058 -0.890 0.004
C -0.286 0.380 0.399
C 0.093 0.412 1.873
C 0.785 0.836 -0.600
C 0.139 1.959 -0.998
N 0.313 2.971 -1.903
C -0.982 1.688 -0.065
O -1.996 2.261 0.237
H 1.419 -3.366 -0.108
H 0.461 -2.879 1.289
H 1.627 -1.765 0.585
H -0.844 -2.824 -0.880
H 0.271 -1.636 -1.505
H -1.597 -1.266 0.877
H -1.815 -0.623 -0.737
H -0.810 0.392 2.485
H 0.705 -0.444 2.150
H 0.646 1.321 2.110
H 1.734 0.401 -0.875
H 1.255 3.168 -2.191
H -0.233 3.795 -1.716

Changing bonds at start, saddle and product (Å; atoms numbered as listed): C4-C9 3.05, 2.18, 1.55